Loss of ethanol, calculated (electronic energies, gas phase; closed-shell steps only; from a machine-learned potential)

(barrier; kcal/mol)
C=C(P)CCO | C=C=P.CCO | 99.2 ± 2.0
CCOCC(N)N | C=C(N)N.CCO | 81.3 ± 0.5
CCO[C@@]1(C=C=O)N[C@H]1C | CC1N=C1C=C=O.CCO | 62.2 ± 0.7
C=C=C(COCC)POC | C=C=C1CP1OC.CCO | 69.0 ± 2.1